Isomers by computed energy, kcal/mol (gas phase, electronic energies; best shapes found; ±0.6 kcal/mol)

| isomer | energy |
|---|---|
| CC[C@]1(C)N(C)CC[C@@]1(C)N | 0.0 |
| CC[C@@]1(C)[C@H](C)[C@H](N)CN1C | 1.9 |
| C/C=C(\C)N(C)CCC(C)N | 14.0 |

| isomer | energy |
|---|---|
| CCC1=C[C@H](Cl)O[C@H]1C | 0.0 |
| CCC(/C=C/Cl)C(C)=O | 3.6 |
| CC[C@H]1C(=O)C[C@H]1CCl | 5.7 |
| CCC(/C=C/Cl)=C(\C)O | 10.9 |
| C=C(O)C(/C=C/Cl)CC | 15.3 |